Computed reactions and their energies (gas phase, no zero-point energy; products apart; closed-shell steps only; ±0.7 kcal/mol)

Reactions of C=C(CC)CC(=O)CCN
1. CCC1CNCCC(=O)C1; energy change -8.0 kcal/mol
2. CCC1=CC(CCN)OC1; energy change +6.3 kcal/mol
3. CC/C(C)=C\C(=O)CCN; energy change -2.0 kcal/mol
4. C/C=C1\COC(CCN)C1; energy change +6.6 kcal/mol
5. C=C(C)CC.O=C1CCN1; energy change +12.8 kcal/mol
6. CC[C@@]1(C)CC(=O)C[C@H]1N; energy change -18.4 kcal/mol
7. C=C(C)CC.NCC=C=O; energy change +28.9 kcal/mol